Lowest calculated barriers found (gas phase, no zero-point energy; machine-learned potential, ±4 kJ/mol)

Reactant: C=C(CO/C=C/C=O)c1ccncc1
Product: C=C(CC(C=O)C=O)c1ccncc1
Reaction energy: -40 kJ/mol
Barrier: 149 kJ/mol

---

Reactant: C=C(CF)CO/C=C/c1ccncc1
Product: C=C(CF)CC(C=O)c1ccncc1
Reaction energy: -56 kJ/mol
Barrier: 130 kJ/mol